Lowest calculated barriers found (gas phase, electronic energies; reactants and products apart; closed-shell steps only; machine-learned potential)

{"reactant": "C=C(NC)/C(F)=C/C", "reactions_ev": [{"product": "CNC1=C(F)C(C)C1", "barrier": 1.97, "reaction_energy": 0.43, "error": 0.02, "type": "ring closure (ring of 4)"}, {"product": "C/N=C1\\C[C@@H](C)[C@H]1F", "barrier": 3.68, "reaction_energy": 0.28, "error": 0.09}]}

* * *

{"reactant": "C=CC1(OC)C=C1", "reactions_ev": [{"product": "C=CC1=CC1.C=O", "barrier": 1.98, "reaction_energy": 0.41, "error": 0.01, "type": "loss of formaldehyde"}, {"product": "C=O.CC=C1C=C1", "barrier": 2.24, "reaction_energy": 0.76, "error": 0.02, "type": "loss of formaldehyde"}, {"product": "COCC=C1C=C1", "barrier": 2.86, "reaction_energy": 0.38, "error": 0.01, "type": "[1,3] shift of a group"}, {"product": "COC1CC12C=C2", "barrier": 3.1, "reaction_energy": 0.9, "error": 0.01}]}

* * *

{"reactant": "O=NC1=CSC(O)C1", "reactions_ev": [{"product": "O[C@@H]1CC2=NO[C@@H]2S1", "barrier": 1.52, "reaction_energy": 0.64, "error": 0.03, "type": "ring closure (ring of 4)"}, {"product": "O=CCC(C=S)N=O", "barrier": 1.9, "reaction_energy": 0.77, "error": 0.03}, {"product": "O.O=Nc1ccsc1", "barrier": 2.72, "reaction_energy": -0.11, "error": 0.02, "type": "loss of water"}, {"product": "C/C(=C\\SC=O)N=O", "barrier": 2.86, "reaction_energy": 0.18, "error": 0.03}, {"product": "O=NC(C=S)/C=C/O", "barrier": 2.95, "reaction_energy": 1.17, "error": 0.03}]}

* * *

{"reactant": "C[C@@]1(N)OCC[C@@]1(F)C#N", "reactions_ev": [{"product": "C=C(N)C(F)(C#N)CCO", "barrier": 2.51, "reaction_energy": 0.64, "error": 0.03}, {"product": "CC(=N)C(F)(C#N)CCO", "barrier": 2.54, "reaction_energy": 0.47, "error": 0.03}, {"product": "CC(=N)OCCC(F)=C=N", "barrier": 2.76, "reaction_energy": 1.55, "error": 0.03}, {"product": "C[C@]1(C#N)CCO[C@@]1(N)F", "barrier": 3.13, "reaction_energy": -0.55, "error": 0.03}]}

* * *

{"reactant": "C=CC(CC[SiH3])N[SiH3]", "reactions_ev": [{"product": "C/C=C/N[SiH3].C=C[SiH3]", "barrier": 2.36, "reaction_energy": 0.83, "error": 0.02}, {"product": "C/C=C/CC[SiH3].N=[SiH2]", "barrier": 2.52, "reaction_energy": 1.5, "error": 0.03}, {"product": "C=C/C=C/C[SiH3].N[SiH3]", "barrier": 3.35, "reaction_energy": 0.47, "error": 0.02}, {"product": "CC/C(CC[SiH3])=N\\[SiH3]", "barrier": 3.35, "reaction_energy": -0.27, "error": 0.02}, {"product": "C=CC(=N)CC[SiH3].[SiH4]", "barrier": 3.35, "reaction_energy": 1.39, "error": 0.02}, {"product": "[SiH3]NC1CC[SiH2]CC1", "barrier": 3.84, "reaction_energy": -1.15, "error": 0.02}, {"product": "C=C/C=N/[SiH3].CC[SiH3]", "barrier": 4.26, "reaction_energy": 0.77, "error": 0.02}, {"product": "C=C.[SiH3]CC/C=N/[SiH3]", "barrier": 4.28, "reaction_energy": 0.99, "error": 0.02, "type": "loss of ethylene"}, {"product": "[SiH3]N[C@@H]1CC[C@H]([SiH3])C1", "barrier": 4.46, "reaction_energy": -0.65, "error": 0.03}]}

* * *

{"reactant": "C=C(F)/C=N/C.C=C1COC=N1", "reactions_ev": [{"product": "C/N=C/[C@@]1(F)CC2=N[C@@H](C1)OC2", "barrier": 1.7, "reaction_energy": 0.67, "error": 0.04, "type": "[4+2] cycloaddition"}, {"product": "C=N[C@@H](C(=C)F)[C@@H]1NC(=C)CO1", "barrier": 1.71, "reaction_energy": -0.25, "error": 0.04, "type": "addition"}, {"product": "CN1C=C(F)CCC12COC=N2", "barrier": 2.7, "reaction_energy": -1.58, "error": 0.09, "type": "[4+2] cycloaddition"}]}

* * *

{"reactant": "ON[C@@H]1O[C@H]2C=C[C@]1(O)S2", "reactions_ev": [{"product": "O=CNO.Oc1cccs1", "barrier": 1.13, "reaction_energy": -0.9, "error": 0.03, "type": "retro-[4+2] cycloaddition"}, {"product": "O/N=C\\[C@]1(O)C=C[C@H](O)S1", "barrier": 2.64, "reaction_energy": -0.68, "error": 0.03}, {"product": "C=C[C@@H]1O[C@@H](NO)C(=O)S1", "barrier": 3.48, "reaction_energy": -0.72, "error": 0.03}]}

* * *

{"reactant": "COC(P)OC(C)(C)CO", "reactions_ev": [{"product": "CC(C)(CO)OC=P.CO", "barrier": 2.31, "reaction_energy": 0.71, "error": 0.03, "type": "loss of methanol"}, {"product": "CC(C)(O)CO.COC=P", "barrier": 2.42, "reaction_energy": 0.46, "error": 0.03}, {"product": "C=C(C)CO.COC(O)P", "barrier": 3.03, "reaction_energy": 0.82, "error": 0.03}, {"product": "C=O.COC(P)OC(C)C", "barrier": 4.32, "reaction_energy": 1.0, "error": 0.03, "type": "loss of formaldehyde"}]}

* * *

{"reactant": "CC(=O)CC1(Br)CO1", "reactions_ev": [{"product": "CC1(Br)CC(=O)CO1", "barrier": 1.44, "reaction_energy": -1.09, "error": 0.02}, {"product": "CC(=O)CC(=O)CBr", "barrier": 1.73, "reaction_energy": -1.07, "error": 0.03}, {"product": "Br.CC(=O)/C=C1\\CO1", "barrier": 2.03, "reaction_energy": 1.05, "error": 0.03, "type": "loss of hydrogen bromide"}, {"product": "C=C(Br)COC(C)=O", "barrier": 2.18, "reaction_energy": -0.89, "error": 0.02}, {"product": "CC(=O)CC(Br)C=O", "barrier": 2.44, "reaction_energy": -0.97, "error": 0.09}, {"product": "CC(=O)/C=C(/Br)CO", "barrier": 2.59, "reaction_energy": -0.5, "error": 0.02}, {"product": "C/C(O)=C/C1(Br)CO1", "barrier": 3.01, "reaction_energy": 0.25, "error": 0.02, "type": "[1,3] hydrogen shift"}]}

* * *

{"reactant": "CC(N)=C=O.O=C=C=CNO", "reactions_ev": [{"product": "CC(N)=C=O.O=C=C/C=N\\O", "barrier": 1.82, "reaction_energy": -0.91, "error": 0.03, "type": "hydrogen shift, carried by another molecule"}]}

* * *

{"reactant": "CC#CC(C)(C)C(=O)NO", "reactions_ev": [{"product": "CC=C=C(C)C.O=C=NO", "barrier": 2.6, "reaction_energy": 1.39, "error": 0.03}, {"product": "CC#CC(C)C.O=C=NO", "barrier": 3.74, "reaction_energy": 1.37, "error": 0.03}]}

* * *

{"reactant": "C=CC(C)(N=C)[SiH2]N", "reactions_ev": [{"product": "C#N.C/C=C(/C)[SiH2]N", "barrier": 1.8, "reaction_energy": -0.01, "error": 0.03, "type": "loss of hydrogen cyanide"}, {"product": "C=N/C(C)=C/C.N=[SiH2]", "barrier": 2.29, "reaction_energy": 2.0, "error": 0.02}, {"product": "C=CC1(C)NCN[SiH2]1", "barrier": 2.57, "reaction_energy": -0.14, "error": 0.02}, {"product": "C[C@@]1([SiH2]N)[C@H]2CCN21", "barrier": 2.64, "reaction_energy": 0.67, "error": 0.09}, {"product": "C#C.C/N=C(/C)[SiH2]N", "barrier": 2.99, "reaction_energy": 1.69, "error": 0.02, "type": "loss of acetylene"}, {"product": "C=NC1(C)CCN[SiH2]1", "barrier": 3.06, "reaction_energy": -0.3, "error": 0.03}]}